Calculated reactions, lowest barriers found (gas phase, electronic energies; reactants and products apart; closed-shell steps only; machine-learned potential)

reaction, barrier, reaction energy (eV)
CC[C@@H]1O[C@@]12NCC2=O>>CCC(O)C1=NCC1=O  1.70 ± 0.03  -0.62 ± 0.03
CC[C@@H]1O[C@@]12NCC2=O>>C/C=C\OC1=C(O)CN1  2.18 ± 0.03  0.67 ± 0.03
CC[C@@H]1O[C@@]12NCC2=O>>CC[C@@H]1O[C@@]12NC=C2O  3.51 ± 0.03  0.82 ± 0.03
CC[C@@H]1O[C@@]12NCC2=O>>CCCOC1=NCC1=O  3.95 ± 0.03  -0.58 ± 0.03
O=C/N=C1\CN=CO1>>O/C=N\c1cnco1  1.11 ± 0.02  -0.11 ± 0.02
O=C/N=C1\CN=CO1>>O=C/N=C\C=N/C=O  2.84 ± 0.02  0.88 ± 0.02
CC/C(C)=C/C(C)(O)PC>>C=C(/C=C(\C)O)CC.CP  2.36 ± 0.09  0.88 ± 0.03
CC/C(C)=C/C(C)(O)PC>>CC[C@@H](C)[C@H]1P(C)[C@@]1(C)O  2.43 ± 0.03  -0.17 ± 0.03
CC/C(C)=C/C(C)(O)PC>>CC/C(C)=C/C(C)=[PH](C)O  2.51 ± 0.03  0.11 ± 0.03
CC/C(C)=C/C(C)(O)PC>>CC/C(C)=C/C(C)=O.CP  3.23 ± 0.03  0.31 ± 0.03
CC/C(C)=C/C(C)(O)PC>>CCC(C)=C=C(C)PC.O  3.28 ± 0.03  0.79 ± 0.03
CC/C(C)=C/C(C)(O)PC>>C.C=C(/C=C(/O)PC)CC  3.44 ± 0.03  0.74 ± 0.03
CC/C(C)=C/C(C)(O)PC>>C/C=C(C)/C=C(\C)PC.O  3.46 ± 0.03  0.40 ± 0.03
CC/C(C)=C/C(C)(O)PC>>C.CC/C(C)=C/C(=O)PC  3.71 ± 0.03  0.14 ± 0.03
N#CC(=S)C1(N)CC1>>N=C1C(=S)[C@@]2(N)C[C@@H]12  4.48 ± 0.02  0.69 ± 0.02
C=C(Cl)C(C)(C)S>>CC1(C)SC1(C)Cl  2.35 ± 0.02  -0.22 ± 0.02
C=C(Cl)C(C)(C)S>>C=C(S)C(C)(C)Cl  2.51 ± 0.02  -0.10 ± 0.02
C=C(Cl)C(C)(C)S>>C=C1SC1(C)C.Cl  2.67 ± 0.02  0.81 ± 0.02
C=C(Cl)C(C)(C)S>>C=C(C)C(=C)Cl.S  3.05 ± 0.02  0.78 ± 0.02
C=C(Cl)C(C)(C)S>>CC1(C)CC1(S)Cl  3.14 ± 0.09  0.37 ± 0.02
CC#C/C(CC(C)C)=N/C>>C=C(C)C.CC=C=C=NC  2.60 ± 0.03  1.36 ± 0.03
CC#C/C(CC(C)C)=N/C>>C=C(C#CC)NC.C=CC  2.80 ± 0.03  1.11 ± 0.03
CC#C/C(CC(C)C)=N/C>>C=CC.CC#C/C(C)=N/C  4.55 ± 0.03  1.07 ± 0.03
BNCC(N)NO>>NC1CN[BH2-][NH+]1O  0.45 ± 0.02  0.03 ± 0.02
BNCC(N)NO>>BNC/C=N/O.N  2.37 ± 0.02  0.28 ± 0.02
BNCC(N)NO>>BNCC(=N)N.O  2.75 ± 0.02  -1.52 ± 0.02
BNCC(N)NO>>BNCC=N.NO  2.96 ± 0.02  0.88 ± 0.02
C/C(=C/C#CS)CC(C)N>>C/C(C=C=CS)=C\C(C)N  2.06 ± 0.03  0.04 ± 0.03
C/C(=C/C#CS)CC(C)N>>CC1=C[C@@H]([C]S)[C@@](C)(N)C1  2.34 ± 0.03  0.69 ± 0.03
C/C(=C/C#CS)CC(C)N>>C=CC/C(C)=C\C#CS.N  3.17 ± 0.03  0.76 ± 0.03
C#C[C@@](C)(PCN)[C@H](C)Cl>>C#C[C@@](C)(P)[C@H](C)Cl.C=N  2.56 ± 0.03  1.03 ± 0.03
C#C[C@@](C)(PCN)[C@H](C)Cl>>C=C1P(CN)[C@@]1(C)[C@H](C)Cl  2.64 ± 0.09  -0.44 ± 0.03
C#C[C@@](C)(PCN)[C@H](C)Cl>>C[C@H](Cl)[C@@]1(C)C=CNCP1  3.43 ± 0.09  -1.43 ± 0.03
C=NC(C)(S)Br.O=C(F)C(O)F>>C=N[C@@](C)(Br)S[C@@](O)(F)[C@H](O)F  1.69 ± 0.04  -0.17 ± 0.04
C[Si]1(S)CCC1.O=NOC#CS>>C[Si]1(SC([C]S)ON=O)CCC1  1.40 ± 0.09  0.07 ± 0.04
C=C1NOC1=S>>N=C1CSC1=O  0.79 ± 0.09  -2.47 ± 0.02
C=C1NOC1=S>>C=C(C#[S+])N[O-]  2.10 ± 0.09  1.71 ± 0.09